[1,2] shift of a group, calculated reaction energy (electronic energies, gas phase; closed-shell steps only; from a machine-learned potential)

(reaction energy; kcal/mol)
C[BH-](Cl)C1=[O+]CC1 | CC1(BCl)CCO1 | -14.9 ± 0.5
CC(C)(C)C(C=[OH+])c1cccs1 | CC(C)(C)C(O)/C=C1/C=CC=[S+]1 | -7.1 ± 0.8
C[C@@H]1O[C@@H]1N=S | CC1OC=[N+]1[S-] | -12.2 ± 2.0
C/C=C1\CONPC1CC | C/C=C1\CO[PH](=N)C1CC | -48.7 ± 0.7
NSC1C=C(O)CO1 | N[S+]1C=C[C-](O)CO1 | 38.5 ± 0.6
N#CC(O)=S | [C-]#[N+]C(O)=S | 22.3 ± 0.3